Computed reactant, transition state and product (gas phase, electronic energies; from a machine-learned potential, ±3 kJ/mol)

CC1(C)CNCCO1 → C=C(C)CNCCO

Start (Å)
C 1.623 1.516 -0.145
C 0.642 0.368 -0.266
C 1.005 -0.524 -1.448
C -0.784 0.904 -0.390
N -1.738 -0.192 -0.274
C -1.604 -0.825 1.031
C -0.199 -1.375 1.139
O 0.764 -0.348 0.971
H 2.637 1.128 -0.058
H 1.402 2.107 0.741
H 1.570 2.159 -1.024
H 1.948 -1.029 -1.243
H 1.126 0.083 -2.344
H 0.233 -1.264 -1.644
H -0.927 1.662 0.395
H -0.906 1.385 -1.361
H -2.678 0.155 -0.403
H -1.770 -0.119 1.857
H -2.326 -1.637 1.117
H -0.019 -1.789 2.130
H -0.055 -2.165 0.397

Saddle point (Å), 289 kJ/mol above the start
C 1.572 1.463 0.028
C 0.728 0.564 -0.660
C 1.247 -0.387 -1.685
C -0.748 0.858 -0.677
N -1.572 -0.313 -0.415
C -1.625 -0.630 1.012
C -0.339 -1.319 1.429
O 0.771 -0.632 0.900
H 2.625 1.471 -0.224
H 1.285 0.514 1.001
H 1.146 2.402 0.357
H 2.243 -0.728 -1.419
H 1.304 0.141 -2.641
H 0.582 -1.239 -1.794
H -0.947 1.665 0.041
H -0.982 1.236 -1.676
H -2.506 -0.135 -0.754
H -1.770 0.279 1.614
H -2.470 -1.295 1.190
H -0.267 -1.375 2.518
H -0.334 -2.340 1.034

Product (Å), 75 kJ/mol from the start
C 1.408 1.727 -0.049
C 0.712 0.912 -0.846
C 1.354 -0.079 -1.766
C -0.793 0.947 -0.856
N -1.373 -0.317 -0.412
C -1.376 -0.513 1.038
C -0.463 -1.626 1.512
O 0.910 -1.408 1.246
H 2.491 1.720 -0.043
H 1.059 -0.466 1.131
H 0.910 2.431 0.605
H 2.438 -0.059 -1.675
H 1.084 0.139 -2.800
H 0.997 -1.081 -1.536
H -1.136 1.796 -0.249
H -1.128 1.116 -1.881
H -2.312 -0.389 -0.767
H -1.096 0.419 1.546
H -2.386 -0.758 1.372
H -0.617 -1.757 2.589
H -0.740 -2.556 1.016

Bond lengths, start to saddle to product (Å; atoms in order): C1–H10 1.09, 1.39, 2.51; C2–O8 1.43, 1.97, 3.13; O8–H10 2.55, 1.26, 0.96


C=C=C[C@@]1(C)[C@H](F)[C@@H]1C → C=C/C=C(/C)C(F)C=C

Start (Å)
C -1.005 0.968 -3.003
C -1.099 0.996 -1.699
C -1.186 1.004 -0.392
C -0.333 0.194 0.524
C 0.090 0.921 1.775
C 0.575 -0.853 -0.096
C 1.935 -1.156 0.475
C -0.663 -1.270 0.625
F -0.512 -1.874 1.846
H -0.357 1.654 -3.529
H -1.579 0.262 -3.589
H -1.935 1.638 0.074
H -0.784 1.341 2.274
H 0.587 0.261 2.479
H 0.765 1.742 1.529
H 0.510 -0.917 -1.175
H 1.911 -1.236 1.559
H 2.649 -0.381 0.204
H 2.303 -2.104 0.084
H -1.513 -1.669 0.088

Saddle point (Å), 206 kJ/mol above the start
C -0.570 1.112 -2.583
C -0.182 1.134 -1.327
C -0.505 1.233 0.023
C -0.576 0.169 0.888
C -0.696 0.354 2.365
C 0.864 -1.629 -0.166
C 1.828 -0.596 -0.425
C -0.468 -1.224 0.369
F -0.947 -2.140 1.304
H 0.132 1.011 -3.399
H -1.622 1.194 -2.842
H -0.538 2.230 0.449
H -1.605 -0.107 2.746
H 0.136 -0.136 2.875
H -0.697 1.410 2.623
H 0.865 -2.520 -0.782
H 1.997 0.051 0.441
H 1.339 0.195 -1.139
H 2.753 -0.943 -0.873
H -1.145 -1.281 -0.496

Product (Å), -89 kJ/mol from the start
C -0.492 2.319 -2.206
C -0.450 1.148 -1.557
C -0.655 1.033 -0.122
C -0.596 -0.094 0.606
C -0.770 -0.089 2.095
C 1.149 -1.836 0.055
C 2.166 -1.001 0.256
C -0.295 -1.429 -0.013
F -1.035 -2.414 0.654
H -0.328 2.377 -3.271
H -0.688 3.243 -1.678
H -0.853 1.964 0.399
H -1.623 -0.700 2.387
H 0.108 -0.515 2.583
H -0.918 0.925 2.460
H 1.323 -2.893 -0.101
H 2.005 0.057 0.407
H -0.235 0.250 -2.122
H 3.184 -1.362 0.264
H -0.636 -1.465 -1.047

Bond lengths, start to saddle to product (Å; atoms in order): C4–C6 1.52, 2.53, 2.53; C7–H18 1.09, 1.17, 3.60; C2–H18 4.42, 1.80, 1.08